Computed barriers and reaction energies (gas phase, no zero-point energy; products apart)

CS/[CH:1]=[N:2]/[C:3](C)(N)C=[O:4]>>C/[C:3](N)=C\[OH:4].CS[C:1]#[N:2]
broken C1-H5, N2-C3; formed O4-H5
energy change 19.8 ± 0.6 kcal/mol   activation energy 47.1 ± 0.6 kcal/mol

CS/[CH:1]=[N:2]/[C:3](C)(C=[O:5])[NH2:4]>>C/[C:3](=C/[OH:5])[NH2:4].CS[C:1]#[N:2]
broken C1-H6, N2-C3, N4-H7; formed N4-H6, O5-H7
energy change 15.6 ± 0.6 kcal/mol   activation energy 55.1 ± 0.7 kcal/mol

CS/C=[N:1]/[C:2](N)(C=O)[CH3:3]>>CSC=[NH:1].N[C:2](C=O)=[CH2:3]
broken N1-C2, C3-H4; formed N1-H4
energy change 16.0 ± 0.6 kcal/mol   activation energy 58.9 ± 0.6 kcal/mol

* * *

CN(S)[NH:1][CH2:2][Br:3]>>CN(S)[N:1]=[CH2:2].[BrH:3]
broken N1-H4, C2-Br3; formed Br3-H4
energy change 13.7 ± 0.5 kcal/mol   activation energy 25.7 ± 0.4 kcal/mol

CN([SH:1])[NH:2]CBr>>CN([S-:1])[NH2+:2]CBr
broken S1-H3; formed N2-H3
energy change 27.9 ± 0.4 kcal/mol   activation energy 35.8 ± 0.4 kcal/mol

C[N:1]([SH:2])[NH:3]CBr>>C/[N:1]=[N:3]/CBr.[SH2:2]
broken N1-S2, N3-H4; formed S2-H4
energy change 3.9 ± 0.4 kcal/mol   activation energy 43.1 ± 2.1 kcal/mol